Computed reactant, transition state and product (gas phase, electronic energies; machine-learned potential, ±0.02 eV)

N[C@@H]1C[C@@]1(Br)C1=CCS1 → Br.C=C(C=N)C1=CCS1 (loss of hydrogen bromide)

Reactant (Å):
N 2.754 0.678 -0.451
C 1.477 0.043 -0.552
C 0.400 0.471 -1.530
C 0.231 0.725 -0.058
Br 0.380 2.539 0.565
C -0.763 -0.043 0.692
C -1.837 -0.768 0.335
C -2.262 -1.258 1.688
S -0.842 -0.343 2.439
H 2.655 1.684 -0.389
H 3.319 0.471 -1.263
H 1.504 -1.012 -0.312
H 0.621 1.334 -2.140
H -0.236 -0.277 -1.981
H -2.276 -0.952 -0.634
H -3.217 -0.880 2.046
H -2.184 -2.331 1.852

Transition state (Å), 1.12 eV above it:
N 2.646 0.963 -0.346
C 1.651 0.110 -0.140
C 0.290 0.254 -1.716
C 0.277 0.507 -0.324
Br 0.072 2.636 0.361
C -0.724 -0.213 0.473
C -1.988 -0.611 0.254
C -2.266 -1.263 1.577
S -0.551 -0.836 2.124
H 2.409 1.943 -0.422
H 3.599 0.663 -0.408
H 1.866 -0.882 0.229
H 1.020 0.725 -2.352
H -0.496 -0.340 -2.160
H -2.638 -0.475 -0.596
H -3.006 -0.764 2.197
H -2.435 -2.337 1.555

Product (Å), at -0.13 eV:
N 2.265 1.382 0.103
C 1.565 0.329 0.267
C -0.213 0.951 -1.311
C 0.213 0.178 -0.300
Br 1.486 4.383 -0.834
C -0.622 -0.871 0.280
C -1.808 -1.433 -0.028
C -1.923 -2.413 1.101
S -0.292 -1.831 1.742
H 1.831 3.017 -0.438
H 3.174 1.300 0.549
H 1.938 -0.519 0.843
H 0.429 1.700 -1.749
H -1.211 0.841 -1.710
H -2.488 -1.251 -0.845
H -2.721 -2.220 1.815
H -1.897 -3.464 0.825

Changing bonds at start, saddle and product (Å; atoms numbered as listed): N1–H10 1.01, 1.01, 1.77; C2–C3 1.52, 2.09, 2.46; C4–Br5 1.92, 2.24, 4.43; Br5–H10 2.61, 2.56, 1.46


O=C1CCCCN1 → OC1=NCCCC1 ([1,3] hydrogen shift)

Reactant (Å):
O 1.916 1.578 1.308
C 1.098 0.872 0.744
C -0.390 1.044 0.967
C -1.262 0.446 -0.130
C -0.790 -0.965 -0.441
C 0.633 -0.917 -0.964
N 1.485 -0.150 -0.069
H -0.610 0.564 1.923
H -0.564 2.110 1.103
H -1.192 1.057 -1.033
H -2.307 0.451 0.180
H -0.825 -1.572 0.466
H -1.426 -1.442 -1.185
H 0.635 -0.473 -1.965
H 1.043 -1.922 -1.051
H 2.481 -0.184 -0.216

Transition state (Å), 1.87 eV above it:
O 2.062 1.313 1.205
C 1.040 0.749 0.659
C -0.388 1.046 0.952
C -1.275 0.431 -0.132
C -0.806 -0.982 -0.465
C 0.615 -0.967 -1.019
N 1.471 -0.137 -0.192
H -0.617 0.621 1.932
H -0.518 2.124 1.036
H -1.226 1.047 -1.033
H -2.313 0.425 0.198
H -0.834 -1.594 0.441
H -1.472 -1.446 -1.192
H 0.615 -0.582 -2.042
H 1.025 -1.976 -1.053
H 2.548 0.423 0.342

Product (Å), at 0.43 eV:
O 2.007 1.331 1.223
C 1.097 0.613 0.520
C -0.310 0.979 0.885
C -1.291 0.425 -0.140
C -0.891 -1.003 -0.478
C 0.514 -1.020 -1.064
N 1.500 -0.241 -0.321
H -0.514 0.569 1.877
H -0.372 2.062 0.976
H -1.257 1.034 -1.047
H -2.309 0.474 0.245
H -0.915 -1.608 0.432
H -1.585 -1.454 -1.187
H 0.494 -0.634 -2.087
H 0.888 -2.041 -1.127
H 2.869 1.011 0.929

Changing bonds at start, saddle and product (Å; atoms numbered as listed): N7–H16 1.01, 1.33, 2.24; O1–H16 2.40, 1.33, 0.97